Computed reactions, easiest found (gas phase, electronic energies; products apart; closed-shell steps only; from a machine-learned potential)

# N#C[C@](F)(Br)[C@@H](N)CC=S

| product | reaction energy (kJ/mol) | barrier (kJ/mol) | kind |
|---|---|---|---|
| N=C=C(F)Br.N=CCC=S | 232 ± 3 | 260 ± 3 |  |
| N#CC(F)Br.N=CCC=S | 106 ± 3 | 294 ± 3 |  |

# C[C@H]1NO[C@H]2CN12

| product | reaction energy (kJ/mol) | barrier (kJ/mol) | kind |
|---|---|---|---|
| CC1NN1CC=O | -53 ± 2 | 169 ± 9 |  |
| CC(NO)N1C=C1 | 215 ± 2 | 341 ± 2 |  |
| CC(=N)NCC=O | -260 ± 2 | 353 ± 2 |  |